[3+2] cycloaddition: 6 computed examples (gas phase, electronic energies; relative to separate molecules; machine-learned potential, ±3 kJ/mol)

(reaction energy; kJ/mol)
C=[O+][O-].C[Si](C)(C)CC=C=O → C[Si](C)(C)C/C=C1\OCOO1: -232
C=[O+][O-].O=C=CCCF → O=C1OOCC1CCF: -354
C=[N+](C)[O-].CC=C=O → CC1CN(C)OC1=O: -224
CC=C=O.CN=[N+]=[N-] → C/C=C1/N=NN(C)O1: 28
CC(=C=O)c1ccncc1.O=[N+]([O-])O → CC1(c2ccncc2)ON(O)OC1=O: -98
CC=C=O.O=[N+]([O-])O → CC1ON(O)OC1=O: -113